Computed reactions and their energies (gas phase, electronic energies; relative to separate molecules; ±0.6 kcal/mol)

Reactions of CC1=CC1C(O)=C=S

| product | reaction energy (kcal/mol) | kind |
|---|---|---|
| CC1=CC=C(O)C1=S | -63.8 | [1,3] shift of a group |
| CC1=CC1SC#CO | +17.7 | [3,3] sigmatropic shift |
| C[C@@]12C[C@@H]1C(=O)C2=S | -42.1 |  |

* * *

Reactions of C=CC(=C)OC.CC(=O)OCCCO

| product | reaction energy (kcal/mol) | kind |
|---|---|---|
| COC1=CCC(C)(OCCCO)OC1 | -6.0 | [4+2] cycloaddition |
| C=C(OCCCO)OC(C)C(=C)OC | +13.9 | addition |